Computed reactions, easiest found (gas phase, electronic energies; products apart; machine-learned potential, ±0.6 kcal/mol)

From C=NCC(C)(S)C(=C)F
* C=NCC/C(F)=C(/C)S, energy change -2.0 kcal/mol, barrier 30.1 kcal/mol
* C=NCC/C(F)=C(\C)S, energy change -1.3 kcal/mol, barrier 31.8 kcal/mol
* C=C(F)C1(C)CNCS1, energy change -14.7 kcal/mol, barrier 34.1 kcal/mol
* C=C(F)C(C)=S.C=NC, energy change 20.8 kcal/mol, barrier 50.5 kcal/mol
* C=NC[C@]1(C)S[C@]1(C)F, energy change -5.8 kcal/mol, barrier 53.0 kcal/mol
* C#CC(C)(S)CN=C.F, energy change 28.3 kcal/mol, barrier 77.5 kcal/mol
* C[C@]1(S)CN=CC[C@H]1F, energy change -23.9 kcal/mol, barrier 79.3 kcal/mol